Lowest calculated barriers found (electronic energies, gas phase; reactants and products apart; closed-shell steps only; machine-learned potential)

reaction, reaction energy, barrier (kcal/mol)
F[C@H]1COC[C@]1(F)OC=S >> FC1=COCC1F.O=CS  14.4 ± 0.7  47.8 ± 0.7
F[C@H]1COC[C@]1(F)OC=S >> FC1=C(F)COC1.O=CS  21.0 ± 0.7  51.6 ± 0.7
F[C@H]1COC[C@]1(F)OC=S >> FC=S.O=C1COCC1F  15.6 ± 0.7  65.2 ± 0.7
F[C@H]1COC[C@]1(F)OC=S >> F.FC1COC=C1OC=S  11.7 ± 0.7  68.5 ± 0.7
F[C@H]1COC[C@]1(F)OC=S >> FC1=COCC1F.OC=S  15.3 ± 0.7  70.4 ± 0.7
F[C@H]1COC[C@]1(F)OC=S >> FC1=C(F)COC1.OC=S  22.0 ± 0.7  71.4 ± 0.7
F[C@H]1COC[C@]1(F)OC=S >> O=C(F)C(F)COCC=S  -1.9 ± 0.7  79.4 ± 0.7
COC(=O)CSSC >> COC(=O)C=S.CS  32.4 ± 0.6  59.0 ± 0.6
COC(=O)CSSC >> CO/C(O)=C/SSC  20.6 ± 0.6  68.3 ± 0.6
COC(=O)CSSC >> C=S.COC(=O)SC  29.1 ± 0.6  69.9 ± 0.6
COC(=O)CSSC >> C=S.COC(=O)CS  32.6 ± 0.6  71.7 ± 0.6
COC(=O)CSSC >> CO/C(O)=C\SSC  25.2 ± 0.6  74.2 ± 0.6
COC(=O)CSSC >> COC1(O)CSSC1  11.2 ± 0.6  80.0 ± 0.6
COC(=O)CSSC >> CO.O=C1CSSC1  21.0 ± 0.6  80.4 ± 0.6
COC(=O)CSSC >> C=O.CSSC[C]O  83.9 ± 0.6  107.0 ± 0.6
C/N=C1/C(=C=O)C(=O)C1=C=S >> C=NC1=C(C=S)C(=O)C1=C=O  6.7 ± 0.8  33.8 ± 0.8
CC1(C(=O)F)CCC=CS1 >> C=C(C)C(=O)F.C=CC=S  38.1 ± 0.7  49.1 ± 0.7
CC1(C(=O)F)CCC=CS1 >> CC1=C(F)OC(C=S)CC1  29.3 ± 0.7  50.1 ± 0.7
CC1(C(=O)F)CCC=CS1 >> C=C(CCCC=S)C(=O)F  19.1 ± 0.7  56.2 ± 0.7
CC1(C(=O)F)CCC=CS1 >> C=C(CC/C=C\S)C(=O)F  18.7 ± 0.7  61.3 ± 2.1
CC1(C(=O)F)CCC=CS1 >> C[C@]12CC=C[C@H](S1)[C@]2(O)F  19.0 ± 0.7  67.2 ± 0.7
CC1(C(=O)F)CCC=CS1 >> C/C(=C\CCC=S)C(=O)F  16.6 ± 0.7  73.1 ± 0.8
O=[N+]([O-])CSSCO >> OC1ON(O)CSS1  5.9 ± 0.6  57.4 ± 2.1
O=[N+]([O-])CSSCO >> O=NCSS(=O)CO  12.6 ± 0.6  59.1 ± 0.6
O=[N+]([O-])CSSCO >> C=O.O=[N+]([O-])CSS  22.5 ± 0.6  59.8 ± 0.6
O=[N+]([O-])CSSCO >> [O-]/[N+](O)=C/SSCO  14.4 ± 0.6  63.6 ± 0.6
O=[N+]([O-])CSSCO >> O=NOCSSCO  1.6 ± 0.6  64.1 ± 0.6
O=[N+]([O-])CSSCO >> [O-]/[N+](O)=C\SSCO  14.3 ± 0.6  64.1 ± 0.6
O=[N+]([O-])CSSCO >> O=NCS(=O)SCO  14.0 ± 0.6  73.9 ± 2.1
C=C=C(COC=C)OC >> C=C(CC=O)C(=C)OC  -36.1 ± 0.4  31.2 ± 0.4
C=C=C(COC=C)OC >> C=COCC#CC.C=O  9.9 ± 0.4  52.0 ± 0.4
C=C=C(COC=C)OC >> C=COCC(=O)C(=C)C  -34.4 ± 0.4  70.8 ± 0.4
CC(C)(C)CSSCCF >> C=CF.CC(C)(C)CSS  24.7 ± 0.7  64.9 ± 0.8
CC(C)(C)CSSCCF >> C=CSSCC(C)(C)C.F  12.4 ± 0.7  65.2 ± 0.7
CC(C)(C)CSSCCF >> CC(C)(C)C=S.FCCS  27.1 ± 0.7  71.6 ± 0.7
CC(C)(C)CSSCCF >> CC(C)(C)CSCSCF  7.6 ± 0.7  96.6 ± 0.8
CC(C)(C)CSSCCF >> CSSCC(F)C(C)(C)C  -2.0 ± 0.7  106.4 ± 2.1
CC(COCO)C(N)=O >> CC(COCO)C(=N)O  15.5 ± 0.6  49.3 ± 0.6
CC(COCO)C(N)=O >> C=O.CC(CO)C(N)=O  16.3 ± 0.6  49.7 ± 0.6
CC(COCO)C(N)=O >> C=C(C)C(N)=O.OCO  14.8 ± 0.6  65.8 ± 0.6
CC(COCO)C(N)=O >> C/C(COCO)=C(/N)O  25.2 ± 0.6  73.4 ± 0.6
CC(COCO)C(N)=O >> CC(C=O)C(N)=O.CO  13.5 ± 0.6  78.2 ± 0.6
CC(COCO)C(N)=O >> CC(=C=O)COCO.N  40.2 ± 0.6  83.8 ± 0.6
CC(COCO)C(N)=O >> CCCOCOC(N)=O  -3.4 ± 0.6  87.9 ± 0.6
CC(COCO)C(N)=O >> CCCOCO.N=C=O  19.6 ± 0.6  89.0 ± 0.6
CSSCBr >> CSCSBr  4.0 ± 0.3  40.5 ± 0.3
CSSCBr >> C=S=S.CBr  30.2 ± 0.3  62.6 ± 2.0
CSSCBr >> CS.S=CBr  28.0 ± 0.4  69.5 ± 0.4
CSSCBr >> C=S.SCBr  33.5 ± 0.4  74.3 ± 0.3
CC(=O)C1C=C1.CC(Cl)COO >> CC(=O)[C@H]1C[C@@H]1OOC[C@@H](C)Cl  -45.3 ± 0.8  44.8 ± 0.8
CC1CSC=C1ON >> CC(C)=C(C=S)ON  13.4 ± 0.6  73.4 ± 0.6
CC1CSC=C1ON >> C[C@H]1CSC[C@]12NO2  0.5 ± 0.6  76.2 ± 0.6
CC1CSC=C1ON >> C=C(C)C(=O)C=S.N  -14.4 ± 0.6  78.6 ± 0.6
CC1CSC=C1ON >> C=C(C)C(C=S)ON  20.3 ± 0.6  78.7 ± 0.6
N#CCSSCS >> C=S.N#CCSS  27.7 ± 0.5  53.7 ± 0.5
N#CCSSCS >> N#CCSCSS  1.4 ± 0.5  53.9 ± 0.6
N#CCSSCS >> [C]1CSSCSN1  47.8 ± 0.5  60.0 ± 0.6
N#CCSSCS >> N#CC=S.SCS  33.6 ± 0.5  64.6 ± 0.5
N#CCSSCS >> N#CCS.S=CS  23.1 ± 0.5  72.5 ± 0.5